Easiest reactions found, calculated (gas phase, no zero-point energy; relative to separate molecules; products apart, ions in contact; closed-shell steps only; ±0.6 kcal/mol)

Reactant: CC/C(Br)=N\C.CC1=C(Cl)NN1
Product: CC/C(Br)=N\C.CC1NN=C1Cl
Barrier: 38 kcal/mol
Reaction energy: -9 kcal/mol

Reactant: O=C1N=CCO1.[C-]#[N+]/C=C(\C)Cl
Product: C/C(Cl)=[C-]\[N+]#CC1COC(=O)N1
Barrier: 39 kcal/mol
Reaction energy: 17 kcal/mol

Reactant: CC(C)COCC(=O)F
Product: CC(C)COC=C=O.F
Barrier: 67 kcal/mol
Reaction energy: 40 kcal/mol

Reactant: CC(C)COCC(=O)F
Product: C=C(O)F.CC(C)C=O
Barrier: 69 kcal/mol
Reaction energy: 25 kcal/mol

Reactant: CC(C)COCC(=O)F
Product: C=C(C)C.O=C(F)CO
Barrier: 73 kcal/mol
Reaction energy: 13 kcal/mol

Reactant: CC(C)COCC(=O)F
Product: CC(C)CO/C=C(/O)F
Barrier: 80 kcal/mol
Reaction energy: 26 kcal/mol

Reactant: CC(C)COCC(=O)F
Product: CC1(C)COCC1(O)F
Barrier: 83 kcal/mol
Reaction energy: 0 kcal/mol

Reactant: Cl[C@H]1N[C@H]2C=CO[C@H]2N1
Product: C1=C[C@@H]2N=CN[C@@H]2O1.Cl
Barrier: 9 kcal/mol
Reaction energy: 8 kcal/mol

Reactant: Cl[C@H]1N[C@H]2C=CO[C@H]2N1
Product: C1=C[C@@H]2NC=N[C@@H]2O1.Cl
Barrier: 11 kcal/mol
Reaction energy: 9 kcal/mol

Reactant: Cl[C@H]1N[C@H]2C=CO[C@H]2N1
Product: O=C[C@@H]1[C@@H]2N[C@H](Cl)N[C@H]12
Barrier: 50 kcal/mol
Reaction energy: 22 kcal/mol

Reactant: Cl[C@H]1N[C@H]2C=CO[C@H]2N1
Product: O=C/C=C1\CNC(Cl)N1
Barrier: 60 kcal/mol
Reaction energy: -3 kcal/mol

Reactant: Cl[C@H]1N[C@H]2C=CO[C@H]2N1
Product: O/C=C\[C@H]1C=N[C@@H](Cl)N1
Barrier: 60 kcal/mol
Reaction energy: 10 kcal/mol

Reactant: Cl[C@H]1N[C@H]2C=CO[C@H]2N1
Product: O=CCc1c[nH+]c[nH]1.[Cl-]
Barrier: 63 kcal/mol
Reaction energy: 0 kcal/mol

Reactant: CC/C(N)=N\CCF
Product: CCC(=N)NCCF
Barrier: 45 kcal/mol
Reaction energy: -2 kcal/mol

Reactant: CC/C(N)=N\CCF
Product: CC.N=C=NCCF
Barrier: 98 kcal/mol
Reaction energy: 22 kcal/mol

Reactant: NC(=O)C1CN1c1ccc(F)cc1
Product: NC(=O)/C=C/N=C1/C=CC(F)=CC1
Barrier: 66 kcal/mol
Reaction energy: 11 kcal/mol

Reactant: NC(=O)C1CN1c1ccc(F)cc1
Product: O=C1N[C@H]2C=C(F)C=C[C@@H]2N2C[C@H]12
Barrier: 96 kcal/mol
Reaction energy: 27 kcal/mol

Reactant: CCN(N)C=S.O=C1CC=CO1
Product: CCN(C=S)NC1(O)CC=CO1
Barrier: 41 kcal/mol
Reaction energy: -1 kcal/mol

Reactant: CCN(N)C=S.O=C1CC=CO1
Product: C/C=C\OC(=O)NN(C=S)CC
Barrier: 78 kcal/mol
Reaction energy: -13 kcal/mol

Reactant: CC(=S)CC(=C(C)C)C(O)O
Product: CC(=S)CC(C=O)=C(C)C.O
Barrier: 45 kcal/mol
Reaction energy: 9 kcal/mol

Reactant: CC(=S)CC(=C(C)C)C(O)O
Product: C=C(C)/C(=C\O)CC(C)=S.O
Barrier: 66 kcal/mol
Reaction energy: 17 kcal/mol

Reactant: CC(=S)CC(=C(C)C)C(O)O
Product: CC(=S)C[C@]1(C(C)C)O[C@@H]1O
Barrier: 69 kcal/mol
Reaction energy: 11 kcal/mol

Reactant: CC(=S)CC(=C(C)C)C(O)O
Product: CC(=S)/C=C(/C(C)C)C(O)O
Barrier: 80 kcal/mol
Reaction energy: 0 kcal/mol